Calculated start, saddle point and product (gas phase, no zero-point energy; ±0.6 kcal/mol)

CC1=C(S)ON1 → CC(=N)C(=O)S (ring opening)

11
reactant, positions in Å
C 1.24 -0.94 -0.26
C 0.22 0.01 0.22
N -0.06 0.43 1.57
O -1.15 1.27 1.02
C -0.83 0.72 -0.23
S -1.70 1.02 -1.69
H 1.17 -1.89 0.28
H 1.06 -1.13 -1.32
H 2.25 -0.55 -0.15
H 0.61 1.11 1.92
H -2.71 0.17 -1.45

11
transition state, 16 kcal/mol above the reactant
C 1.25 -0.99 -0.30
C 0.31 0.00 0.28
N 0.21 0.28 1.65
O -1.41 1.02 1.01
C -0.83 0.62 -0.13
S -1.47 1.04 -1.68
H 1.25 -1.89 0.31
H 0.93 -1.25 -1.31
H 2.27 -0.61 -0.35
H 0.35 1.28 1.82
H -2.74 0.70 -1.39

11
product, -64 kcal/mol relative to the reactant
C 1.24 -0.76 -0.44
C 0.36 -0.02 0.53
N 0.72 0.13 1.74
O -1.68 1.16 0.87
C -0.98 0.57 0.09
S -1.42 0.33 -1.61
H 1.36 -1.79 -0.11
H 0.85 -0.76 -1.46
H 2.23 -0.29 -0.45
H -0.01 0.64 2.24
H -2.57 1.00 -1.48

Changing bonds at start, saddle and product (Å; atoms numbered as listed): N3–O4 1.48, 1.89, 2.75


C=C1NNCC(C)O1 → C=CCNNC(C)=O

18
reactant, positions in Å
C 0.88 -0.26 -2.49
C 0.55 0.09 -1.24
N -0.37 1.08 -0.88
N 0.05 1.81 0.27
C -0.11 0.91 1.40
C 0.30 -0.54 1.03
C -0.88 -1.47 0.89
O 1.11 -0.53 -0.16
H 1.51 -1.12 -2.66
H 0.53 0.32 -3.32
H -0.61 1.70 -1.64
H 1.05 2.02 0.17
H 0.50 1.29 2.22
H -1.15 0.92 1.71
H 0.99 -0.93 1.78
H -0.54 -2.47 0.60
H -1.41 -1.54 1.84
H -1.57 -1.10 0.13

18
transition state, 45 kcal/mol above the reactant
C 0.09 -0.65 -2.08
C 0.66 0.25 -1.18
N -0.08 1.35 -0.75
N 0.30 1.88 0.50
C -0.04 0.88 1.52
C 0.30 -0.56 1.16
C -0.66 -1.40 0.56
O 1.58 -0.11 -0.38
H 0.71 -1.46 -2.43
H -0.74 -0.33 -2.70
H -0.43 2.02 -1.41
H 1.32 1.97 0.49
H 0.46 1.17 2.44
H -1.12 0.95 1.67
H 1.17 -1.00 1.63
H -0.52 -2.46 0.68
H -1.69 -1.07 0.65
H -0.49 -1.22 -0.71

18
product, -15 kcal/mol relative to the reactant
C 0.38 -0.36 -2.70
C 0.82 0.07 -1.32
N 0.01 0.98 -0.71
N 0.41 1.56 0.50
C -0.22 0.90 1.65
C -0.03 -0.58 1.73
C -1.04 -1.45 1.72
O 1.82 -0.37 -0.78
H 1.21 -0.24 -3.38
H -0.48 0.19 -3.06
H -0.59 1.55 -1.28
H 1.42 1.40 0.55
H 0.20 1.39 2.53
H -1.29 1.14 1.63
H 0.99 -0.93 1.76
H -0.87 -2.51 1.78
H -2.06 -1.11 1.67
H 0.13 -1.42 -2.66

Bond lengths, start to saddle to product (Å; atoms in order): C6–O8 1.44, 2.05, 3.12; C7–H18 1.09, 1.29, 4.54; C1–H18 3.68, 1.59, 1.09


CC(C)([C@H](O)CCl)N1C[C@@H]1Cl → CC(C)(/N=C\CCl)C(O)CCl

24
reactant, positions in Å
C -0.42 -1.60 -0.87
C -0.29 -0.42 0.09
C -1.22 -0.67 1.28
C 1.17 -0.27 0.53
O 1.51 -1.45 1.24
C 1.42 0.96 1.39
Cl 3.16 1.05 1.80
N -0.70 0.89 -0.45
C -1.62 1.04 -1.57
C -0.23 1.55 -1.63
Cl 0.88 0.83 -2.80
H -1.46 -1.75 -1.15
H 0.18 -1.47 -1.76
H -0.08 -2.50 -0.35
H -2.24 -0.74 0.93
H -0.95 -1.60 1.77
H -1.17 0.14 2.01
H 1.79 -0.18 -0.37
H 2.42 -1.35 1.53
H 0.88 0.90 2.33
H 1.17 1.87 0.86
H -2.46 1.71 -1.42
H -1.82 0.18 -2.19
H 0.01 2.59 -1.52

24
transition state, 52 kcal/mol above the reactant
C -0.51 -1.47 -0.77
C -0.32 -0.34 0.25
C -1.15 -0.65 1.50
C 1.20 -0.27 0.58
O 1.53 -1.50 1.19
C 1.55 0.89 1.49
Cl 3.31 0.85 1.84
N -0.67 1.01 -0.16
C -1.62 0.94 -2.30
C -0.68 1.49 -1.42
Cl 1.00 1.04 -2.79
H -1.57 -1.66 -0.94
H -0.01 -1.24 -1.72
H -0.06 -2.37 -0.36
H -2.20 -0.73 1.23
H -0.82 -1.58 1.95
H -1.06 0.15 2.23
H 1.73 -0.15 -0.37
H 2.46 -1.46 1.42
H 1.05 0.83 2.45
H 1.35 1.84 1.01
H -2.17 1.59 -2.96
H -1.91 -0.09 -2.21
H -0.50 2.56 -1.48

24
product, -13 kcal/mol relative to the reactant
C -0.49 -1.42 -0.70
C -0.27 -0.27 0.28
C -1.15 -0.50 1.51
C 1.23 -0.27 0.67
O 1.52 -1.54 1.23
C 1.60 0.84 1.63
Cl 3.35 0.74 2.00
N -0.52 1.10 -0.15
C -1.22 0.82 -2.58
C -0.89 1.52 -1.29
Cl 0.25 0.81 -3.62
H -1.54 -1.52 -0.96
H 0.10 -1.30 -1.61
H -0.18 -2.34 -0.22
H -2.20 -0.55 1.20
H -0.89 -1.45 1.98
H -1.06 0.31 2.23
H 1.80 -0.13 -0.26
H 2.43 -1.51 1.53
H 1.08 0.75 2.58
H 1.43 1.82 1.19
H -1.96 1.40 -3.12
H -1.55 -0.20 -2.48
H -0.95 2.61 -1.37

Changing bonds at start, saddle and product (Å; atoms numbered as listed): N8–C9 1.46, 2.34, 2.54; C10–Cl11 1.77, 2.21, 2.69; C9–Cl11 2.80, 2.67, 1.79